Isomers, calculated energies in kcal/mol (gas phase, no zero-point energy; best shapes found; ±0.6 kcal/mol)

isomer,energy
C=C1O[C@H]([C]N)N[C@H]1O,0.0
C=C1O[C@H]([C]N)O[C@@H]1N,0.7
C[C@]1([C@H](N)O)OC1=C=N,7.2
C=C(OC#CN)C(N)O,13.2
C=C1O[C][C@H](N)O[C@H]1N,23.8